Calculated reactions, lowest barriers found (gas phase, no zero-point energy; products in contact; from a machine-learned potential)

From [NH3+]CC=O
→ OC1C[NH2+]1: activation energy 133 ± 1 kJ/mol, ΔE = 65 ± 1 kJ/mol
→ CC([NH3+])=O: activation energy 275 ± 1 kJ/mol, ΔE = -14 ± 1 kJ/mol
→ [NH3+]/C=C/O: activation energy 297 ± 1 kJ/mol, ΔE = 40 ± 1 kJ/mol  ([1,3] hydrogen shift)
→ C1=[O+]C1.N: activation energy 323 ± 2 kJ/mol, ΔE = 304 ± 1 kJ/mol  (loss of ammonia)
→ C=CO[NH3+]: activation energy 376 ± 8 kJ/mol, ΔE = 247 ± 1 kJ/mol  ([1,3] shift of a group)
→ C=O.C=[NH2+]: activation energy 388 ± 1 kJ/mol, ΔE = 84 ± 1 kJ/mol  (loss of formaldehyde)
→ [H][H].[NH2+]=CC=O: activation energy 388 ± 1 kJ/mol, ΔE = 178 ± 1 kJ/mol  (loss of hydrogen)